Calculated reactions (gas phase, no zero-point energy; relative to separate molecules; closed-shell steps only)

reactant: Br.ClCBr
product: BrCBr.Cl
barrier: 54 ± 1 kcal/mol

reactant: Br.ClCBr
product: ClC(Br)Br.[H][H]
barrier: 86 ± 2 kcal/mol

---

reactant: Br.OCCCBr
product: BrCCCBr.O
barrier: 46 ± 1 kcal/mol

reactant: Br.OCCCBr
product: CCBr.OCBr
barrier: 66 ± 1 kcal/mol

---

reactant: Br.NCCBr
product: C=[NH2+].CBr.[Br-]
barrier: 49 ± 1 kcal/mol

reactant: Br.NCCBr
product: [Br-].[NH3+]CCBr
barrier: 57 ± 1 kcal/mol

---

reactant: Br.O=[N+]([O-])CBr
product: [O-][N+](O)(Br)CBr
barrier: 24 ± 1 kcal/mol

---

reactant: Cl.FCCBr
product: ClCCBr.F
barrier: 42 ± 1 kcal/mol

reactant: Cl.FCCBr
product: Br.FCCCl
barrier: 61 ± 1 kcal/mol

---

reactant: BrCC1CC1.Cl
product: Br.ClCC1CC1
barrier: 42 ± 1 kcal/mol

reactant: BrCC1CC1.Cl
product: CC(CCl)CBr
barrier: 54 ± 1 kcal/mol

---

reactant: CBr.Cl
product: Br.CCl
barrier: 65 ± 1 kcal/mol

reactant: CBr.Cl
product: ClCBr.[H][H]
barrier: 106 ± 1 kcal/mol

---

reactant: COC(=O)CBr.Cl
product: COC(O)(Cl)CBr
barrier: 20 ± 1 kcal/mol

reactant: COC(=O)CBr.Cl
product: CO.O=C(Cl)CBr
barrier: 28 ± 1 kcal/mol